Calculated reactions, lowest barriers found (gas phase, no zero-point energy; products apart; closed-shell steps only; from a machine-learned potential, ±0.02 eV)

Reactions of CC(C)O[C@@H]1C[C@H]1N

| product | barrier (eV) | reaction energy (eV) |
|---|---|---|
| CC(C)OCCC=N | 2.45 | -0.49 |
| CC(C)O/C=C/CN | 2.94 | -0.36 |
| CC(C)OC/C=C/N | 2.95 | -0.44 |
| CC(C)OC(C)C=N | 3.33 | -0.61 |
| CC(C)O.NC1=CC1 | 3.85 | 1.51 |

Reactions of C=C(C#CCOC)NC

| product | barrier (eV) | reaction energy (eV) |
|---|---|---|
| C=C=CC(=C)NC.C=O | 2.21 | 0.26 |